Isomers, calculated energies in kcal/mol (gas phase, electronic energies; best shapes found; ±0.5 kcal/mol)

CCC(C)/C=N/N  0.0
CC/C(C)=C/NN  9.3
CCC(C)/C=[NH+]/[NH-]  23.2